Isomers, calculated energies in kcal/mol (gas phase, electronic energies; best shapes found; ±0.5 kcal/mol)

| isomer | energy |
|---|---|
| O=C(Cl)C1=CSC1 | 0.0 |
| C=C(C=S)C(=O)Cl | 2.9 |
| O=C=C(C=S)CCl | 6.9 |
| O=C=C1CSC1Cl | 18.2 |
| S=CC1=C(Cl)OC1 | 29.6 |

---

| isomer | energy |
|---|---|
| O=C1SCC=C1F | 0.0 |
| O=C(F)C1=CCS1 | 12.6 |
| C=CC(=S)C(=O)F | 13.8 |